[1,5] hydrogen shift, calculated (gas phase, electronic energies; closed-shell steps only; from a machine-learned potential, ±0.6 kcal/mol)

(barrier; kcal/mol)
C=N/C(O)=C(/N)CC | C/C=C(N)/C(O)=N\C | 29.6
C=C=CC1=C(N)C1 | C=C/C=C1/CC1=N | 33.4
CCCC(=S)C1=NCCC1 | CCC/C(S)=C1/CCC=N1 | 67.9
BC(N)=C=C(C)N | B/C([NH3+])=[C-]/C(=C)N | 51.9
COC1=CC(O)N=C1 | COc1c[nH]c(O)c1 | 37.2
N=C1C=CCN1P | Nc1cccn1P | 95.9
C=C=C(/N=N\C=N)ON | C=C/C(=N\N=C=N)ON | 20.3
OCC1=NN=C=C1 | O/C=C1\C=CN=N1 | 71.7
CC(C)=C/C(P)=C(/C)O | CC(=O)/C(P)=C/C(C)C | 55.0
C=C(S)/C(C)=C(\S)C=O | C/C(S)=C(/C)C(=S)C=O | 23.5
CC1=CN=CCC1(O)Br | C[C@@H]1C=NC=C[C@]1(O)Br | 44.1
C=C=CC1=C(N)C1 | C=C/C=C1C=C/1N | 78.7
C=C(O)/C(=C\N)C1(C)CC1 | C/C(O)=C(\C=N)C1(C)CC1 | 27.3
CNC(=C=C(C)N)CP | C[N-]C(=C=C(C)[NH3+])CP | 44.0
NC1CC(C=S)=N1 | NC1=N/C(=C/S)C1 | 61.9
CO/C(C)=C(C)/C=N/O | C=C(OC)/C(C)=C\NO | 33.8
C/C(F)=N\C1=CCCO1 | C=C(F)/N=C1\CCCO1 | 38.5
CCC/N=C(/C)C=S | CC/C=N\C(C)=C/S | 27.8
CCC1=C(C(=N)O)C=CC1 | C/C=C1/CC=C/C1=C(/N)O | 41.0
CC/C(C)=C(/C=O)O[SiH3] | C/C=C(C)/C(=C/O)O[SiH3] | 85.0